[R]COC(C)=N: computed barriers against R (electronic energies, gas phase; closed-shell steps only; lowest routes found)

R = vinyl: C=CCOC(C)=N → C=C=N.C=CCO

barrier, kJ/mol
CC(=N)OCOC(F)(F)F → C=C=N.OCOC(F)(F)F: 317 ± 3
CC(=N)OCC(F)(F)F → C=C=N.OCC(F)(F)F: 319 ± 3
CC(=N)OCC(=O)O → C=C=N.O=C(O)CO: 338 ± 2
C=CCCOC(C)=N → C=C=N.C=CCCO: 339 ± 2
CC(=N)OCC(C)(C)C → C=C=N.CC(C)(C)CO: 339 ± 3
CC(=N)OCc1ccccc1 → C=C=N.OCc1ccccc1: 339 ± 3
C=C(C)COC(C)=N → C=C(C)CO.C=C=N: 340 ± 2
CC(=N)OCCC(=O)O → C=C=N.O=C(O)CCO: 340 ± 3
CCOC(C)=N → C=C=N.CCO: 340 ± 2
COCOC(C)=N → C=C=N.COCO: 340 ± 2
CC(=N)OCc1cccs1 → C=C=N.OCc1cccs1: 342 ± 3
CC(=N)OCC1CO1 → C=C=N.OCC1CO1: 343 ± 2
CC(=N)OCCF → C=C=N.OCCF: 344 ± 2
CC(=N)OCc1ccc(C(F)(F)F)cc1 → C=C=N.OCc1ccc(C(F)(F)F)cc1: 345 ± 4
COCCOC(C)=N → C=C=N.COCCO: 345 ± 2
C=CCOC(C)=N → C=C=N.C=CCO: 346 ± 2
C#CCCOC(C)=N → C#CCCO.C=C=N: 346 ± 2
CC(=N)OCCc1ccccc1 → C=C=N.OCCc1ccccc1: 347 ± 4
CC(=N)OCNC(C)=O → C=C=N.CC(=O)NCO: 352 ± 3
CC(=N)OCS → C=C=N.OCS: 352 ± 2
CC(=N)OCC(N)=O → C=C=N.NC(=O)CO: 357 ± 2
CC(=N)OCO → C=C=N.OCO: 360 ± 2